Computed reactions and their energies (gas phase, electronic energies; products apart; from a machine-learned potential, ±0.7 kcal/mol)

From CCC(C=N)NCC(F)=S

| product | reaction energy (kcal/mol) | kind |
|---|---|---|
| CC/C(C=N)=N\CC(F)S | -2 |  |
| C=C.N/C=C\NCC(F)=S | 29 | loss of ethylene |
| CCC(C=N)NC=C=S.F | 24 | loss of hydrogen fluoride |
| CC.N=C/C=N\CC(F)=S | 26 | loss of ethane |